Easiest calculated reactions found for NC(=O)C1CN1, by partner (gas phase, no zero-point energy; relative to separate molecules; ±0.5 kcal/mol)

| partner | products | barrier (kcal/mol) | reaction energy (kcal/mol) |
|---|---|---|---|
| methanethiol | CS[C@](N)(O)[C@H]1CN1 | 32.0 | +5.7 |
| silane | N[C@H](O[SiH3])[C@H]1CN1 | 37.0 | -22.6 |
| 1,3-butadiene | N[C@]1([C@H]2CN2)CC=CCO1 | 42.4 | -5.5 |
| water | NC(O)(O)C1CN1 | 46.6 | +5.3 |
| isoprene | C=CC(=C)C[C@](N)(O)[C@@H]1CN1 | 46.8 | +3.3 |
| phosphine | N[C@](O)(P)[C@@H]1CN1 | 51.0 | +6.2 |